Calculated relative energies of isomers, eV (electronic energies, gas phase; best shapes found; ±0.02 eV)

isomer,energy
C=C(CF)C(=O)ON,0.00
C=C(C[NH2+][O-])C(=O)F,0.78
C=C1COC1(F)ON,1.20